Loss of ketene, calculated (gas phase, electronic energies; products apart; closed-shell steps only; machine-learned potential, ±0.02 eV)

(reaction energy, barrier; eV)
C#COC(C)=C=CP>>C=C=C=CP.C=C=O  -0.41  1.65
C#COC(=O)CCC=C>>C=C=O.C=CCC=C=O  0.04  1.88
C=N/C(=C\Cl)CC(=C)O>>C=C=O.C=NC(=C)CCl  0.76  1.97
CC/N=N\C(=O)C=C=O>>C/C=N/N=C=O.C=C=O  0.20  2.24
CC(=O)OC1CCOC1=O>>C=C=O.O=C1OCCC1O  1.61  3.34
CC(=O)CC1CCOC1=O>>C=C=O.CC1CCOC1=O  1.25  4.17